[1,3] hydrogen shift, calculated (electronic energies, gas phase; closed-shell steps only; ±3 kJ/mol)

(barrier, reaction energy; kJ/mol)
CN1OCSC=C=C1N | CN1OCSC=CC1=N | 141 | -125
CS(=O)C=C=CCC(F)F | C[S+](O)C#C[CH-]CC(F)F | 191 | 129
CC=C=CNC(C)=O | C/C=C\C=N\C(C)=O | 262 | -39
COC=C=CCS(C)(=O)=O | C=S(=O)(O)CC=C=COC | 278 | 193
CC=C=Cc1ccc(F)cc1 | C=C/C=C\c1ccc(F)cc1 | 295 | -46
C=C=CCC(F)F | C=C/C=C/C(F)F | 308 | -54
C=C(C)NC(C)C | C=C([CH2-])[NH2+]C(C)C | 315 | 246